Calculated barriers (gas phase, electronic energies; relative to separate molecules; ±0.9 kcal/mol)

C(C1=[CH:4]S1)=[S:3].FN1N=C(CCl)[C:1]1=[O:2]>>FN1N=C(CCl)[C@:1]12[O:2][C@@H:4]1SC1=C[S:3]2
formed C1–S3, O2–C4
activation energy 9 kcal/mol